Loss of ethylene: 12 computed examples (electronic energies, gas phase; products apart; closed-shell steps only; machine-learned potential, ±3 kJ/mol)

reaction energy in kJ/mol
CC=C=C(O)SCC>>C/C=C\C(O)=S.C=C  -18
C=C1[C@@](F)(S)[C@H](F)[C@]1(O)CC>>C=C.CC1=C(O)[C@@H](F)[C@]1(F)S  86
C=NC(C#N)CC>>C/N=C/C#N.C=C  120
C=NC(C#N)CC>>C/N=C\C#N.C=C  119
C#CC(=C)N(C)CC>>C#C/C(C)=N/C.C=C  85
C=C([SiH2]Cl)[N+]1(CC)[BH2-]C1>>C/C([SiH2]Cl)=[N+]1\[BH2-]C1.C=C  105
C=C([SiH3])C(C)=C=NCC>>C=C.C=C([SiH3])C(C)C#N  12
CCO[C@@H](CF)[C@H](C)N>>C=C.C[C@H](N)[C@@H](O)CF  63
CCC(/C=C(/O)Cl)[SiH2]O>>C=C.O[SiH2]/C=C\C(O)Cl  111
CCC1C=C(C)C=N1>>C=C.CC1=CC=NC1  115
CCC(CF)C(=N)CN>>C=C.NC/C(N)=C\CF  129
CCC(C)(N)C(=C=O)C(=O)Cl>>C/C(N)=C(\C=O)C(=O)Cl.C=C  57